Easiest reactions found, calculated (electronic energies, gas phase; products apart; closed-shell steps only)

Reactions of CN1PC1C(=N)F

| product | barrier (kcal/mol) | reaction energy (kcal/mol) | kind |
|---|---|---|---|
| CN1[P-]C1C(=[NH2+])F | 42.6 ± 0.5 | 38.8 ± 2.1 | [1,4] hydrogen shift |
| C=NP/C=C(\N)F | 43.1 ± 0.8 | -4.6 ± 0.5 |  |
| CN1PC1=C=N.F | 68.8 ± 0.5 | 40.6 ± 0.5 | loss of hydrogen fluoride |
| CN1P/C1=C(\N)F | 70.6 ± 0.5 | 20.3 ± 0.5 | [1,3] hydrogen shift |


Reactions of CON(C)C(=O)C(C)N

| product | barrier (kcal/mol) | reaction energy (kcal/mol) | kind |
|---|---|---|---|
| C/N=C(/O)C(C)N.C=O | 53.7 ± 0.6 | -9.7 ± 0.6 | loss of formaldehyde |
| C/N=C(\O)C(C)N.C=O | 53.9 ± 0.6 | -9.1 ± 0.6 | loss of formaldehyde |
| C=NC(=O)C(C)N.CO | 65.5 ± 0.6 | -8.8 ± 0.6 | loss of methanol |
| C=CC(=O)N(C)OC.N | 69.4 ± 0.6 | 17.3 ± 0.6 | loss of ammonia |


Reactions of CCSC(C)(C)CCl

| product | barrier (kcal/mol) | reaction energy (kcal/mol) | kind |
|---|---|---|---|
| C=C.CC(C)(S)CCl | 70.4 ± 0.7 | 24.8 ± 0.6 | loss of ethylene |
| CC(C)=CCl.CCS | 72.8 ± 0.6 | 21.9 ± 0.6 |  |
| C=C(C)CCl.CCS | 73.1 ± 0.6 | 23.6 ± 0.6 |  |
| CCSCC(C)CCl | 99.0 ± 0.6 | 2.3 ± 0.6 |  |